Calculated reaction path (gas phase, electronic energies; from a machine-learned potential, ±0.5 kcal/mol)

C[C@@H]1CCCS[C@H]1O → CC(C=O)CCCS

Reactant (Å):
C -1.44 -1.67 0.35
C -0.63 -0.42 0.05
C 0.42 -0.67 -1.03
C 1.01 0.62 -1.60
C 1.10 1.73 -0.54
S 1.53 1.06 1.07
C 0.00 0.12 1.34
O -1.00 0.88 1.99
H -2.00 -1.99 -0.53
H -2.15 -1.49 1.16
H -0.78 -2.48 0.65
H -1.31 0.37 -0.30
H -0.02 -1.26 -1.83
H 1.22 -1.28 -0.59
H 0.38 0.98 -2.42
H 2.00 0.43 -2.01
H 0.16 2.27 -0.44
H 1.86 2.46 -0.80
H 0.31 -0.72 1.97
H -0.60 1.32 2.74

Transition state (Å), 48 kcal/mol above it:
C -1.51 -1.77 0.21
C -0.73 -0.47 0.04
C 0.43 -0.64 -0.95
C 0.99 0.69 -1.45
C 0.98 1.79 -0.39
S 1.64 1.16 1.18
C -0.24 -0.04 1.40
O -0.82 0.93 2.03
H -1.96 -2.07 -0.73
H -2.30 -1.66 0.95
H -0.85 -2.58 0.54
H -1.40 0.31 -0.31
H 0.09 -1.23 -1.80
H 1.21 -1.23 -0.46
H 0.40 1.04 -2.30
H 2.01 0.54 -1.82
H -0.03 2.13 -0.20
H 1.58 2.65 -0.71
H 0.23 -0.85 1.98
H 0.36 1.54 2.02

Product (Å), at 10 kcal/mol:
C -1.62 -1.90 -0.09
C -0.93 -0.54 -0.07
C 0.43 -0.61 -0.78
C 0.96 0.74 -1.27
C 1.09 1.82 -0.21
S 2.25 1.30 1.10
C -0.77 -0.15 1.38
O -1.32 0.79 1.91
H -1.78 -2.22 -1.12
H -2.58 -1.87 0.42
H -0.99 -2.65 0.40
H -1.57 0.21 -0.54
H 0.33 -1.27 -1.64
H 1.15 -1.08 -0.11
H 0.30 1.12 -2.05
H 1.93 0.58 -1.74
H 0.13 2.03 0.26
H 1.46 2.74 -0.66
H -0.12 -0.83 1.96
H 1.72 2.02 2.09

Changing bonds at start, saddle and product (Å; atoms numbered as listed): S6–C7 1.82, 2.24, 3.37; O8–H20 0.96, 1.33, 3.28; S6–H20 2.72, 1.57, 1.34


CC1=CC(C#N)N1 → CC(=N)/C=C\C#N (ring opening)

Reactant (Å):
C -1.69 0.54 1.08
C -0.41 0.11 0.46
C 0.89 0.43 0.54
C 1.20 -0.62 -0.50
C 1.65 -0.13 -1.80
N 1.98 0.26 -2.84
N -0.26 -0.98 -0.47
H -2.35 0.96 0.33
H -2.19 -0.32 1.52
H -1.50 1.28 1.84
H 1.50 1.07 1.15
H 1.83 -1.46 -0.19
H -0.73 -0.86 -1.36

Transition state (Å), 31 kcal/mol above it:
C -1.63 0.69 0.84
C -0.40 -0.04 0.44
C 0.93 0.18 0.70
C 1.56 -0.56 -0.36
C 1.46 -0.13 -1.72
N 1.46 0.24 -2.82
N -0.40 -1.14 -0.37
H -2.06 1.18 -0.03
H -2.37 0.02 1.26
H -1.39 1.46 1.57
H 1.43 0.64 1.54
H 2.43 -1.19 -0.18
H -1.12 -1.08 -1.11

Product (Å), at -17 kcal/mol:
C -1.52 0.66 0.99
C -0.55 -0.19 0.21
C 0.87 0.15 0.40
C 1.84 -0.02 -0.51
C 1.65 -0.52 -1.84
N 1.61 -0.88 -2.94
N -0.86 -1.15 -0.57
H -1.41 1.71 0.72
H -2.55 0.35 0.79
H -1.33 0.57 2.06
H 1.15 0.59 1.35
H 2.86 0.26 -0.27
H -1.87 -1.26 -0.63

Changing bonds at start, saddle and product (Å; atoms numbered as listed): C4–N7 1.50, 2.04, 2.92